Computed reactions, easiest found (gas phase, electronic energies; products apart; closed-shell steps only)

reactant: B[C@@H]1NC[C@H]1[C@@]1(S)CO1
product: B[C@@H]1NC[C@H]1C(=S)CO
barrier: 36.3 ± 0.6 kcal/mol
reaction energy: -15.3 ± 0.6 kcal/mol

reactant: B[C@@H]1NC[C@H]1[C@@]1(S)CO1
product: B[C@@H]1NC[C@H]1C(=S)OC
barrier: 66.4 ± 0.6 kcal/mol
reaction energy: -18.9 ± 0.6 kcal/mol

reactant: CC/C(C)=C(\F)N(C)SC
product: C.C=C(CC)/C(F)=[N+](/C)[S-]
barrier: 74.9 ± 2.1 kcal/mol
reaction energy: 19.1 ± 0.7 kcal/mol

reactant: CC#CCC(=C=O)COC
product: C=C=C1CC1(C=O)COC
barrier: 72.1 ± 0.5 kcal/mol
reaction energy: 16.0 ± 0.4 kcal/mol

reactant: CC#CCC(=C=O)COC
product: C=O.CC#CCC(C)=C=O
barrier: 76.6 ± 0.4 kcal/mol
reaction energy: 9.4 ± 0.4 kcal/mol

reactant: CC#CCC(=C=O)COC
product: C/C=C1/C=C(COC)C1=O
barrier: 94.9 ± 0.4 kcal/mol
reaction energy: -13.9 ± 0.4 kcal/mol

reactant: CN1CCCCNC1(F)Cl
product: CN1CCCCN=C1F.Cl
barrier: 13.2 ± 0.7 kcal/mol
reaction energy: 11.1 ± 0.7 kcal/mol

reactant: CN1CCCCNC1(F)Cl
product: CN1CCCCN=C1Cl.F
barrier: 37.6 ± 0.7 kcal/mol
reaction energy: 12.3 ± 0.7 kcal/mol

reactant: CN1CCCCNC1(F)Cl
product: CNCCCC/N=C(/F)Cl
barrier: 57.8 ± 0.7 kcal/mol
reaction energy: 17.5 ± 0.7 kcal/mol

reactant: CN1CCCCNC1(F)Cl
product: C/N=C(\F)NCCCCCl
barrier: 66.4 ± 0.7 kcal/mol
reaction energy: 2.1 ± 0.7 kcal/mol

reactant: CN1CCCCNC1(F)Cl
product: CN(CCCCCl)C(=N)F
barrier: 74.9 ± 0.7 kcal/mol
reaction energy: 1.5 ± 0.7 kcal/mol

reactant: CN1CCCCNC1(F)Cl
product: C=CCCNC(F)(Cl)NC
barrier: 81.4 ± 0.8 kcal/mol
reaction energy: 13.9 ± 0.7 kcal/mol

reactant: CN1CCCCNC1(F)Cl
product: CN(CCCCF)C(=N)Cl
barrier: 101.9 ± 0.7 kcal/mol
reaction energy: 7.3 ± 0.7 kcal/mol

reactant: CCN1CN(OC)C1
product: C=NCC.C=NOC
barrier: 38.1 ± 2.1 kcal/mol
reaction energy: -0.2 ± 0.6 kcal/mol

reactant: CCN1CN(OC)C1
product: CCN1C=NC1.CO
barrier: 61.0 ± 0.6 kcal/mol
reaction energy: -21.6 ± 0.6 kcal/mol

reactant: C[C@@H]1O[C@@H](O)C(=O)[C@@H]1Cl
product: C[C@H](O)[C@@H](Cl)C(=O)C=O
barrier: 46.5 ± 0.6 kcal/mol
reaction energy: 6.5 ± 0.7 kcal/mol

reactant: C[C@@H]1O[C@@H](O)C(=O)[C@@H]1Cl
product: C[C@]1(Cl)CC(=O)[C@H](O)O1
barrier: 55.3 ± 0.7 kcal/mol
reaction energy: -6.6 ± 0.6 kcal/mol

reactant: C[C@@H]1O[C@@H](O)C(=O)[C@@H]1Cl
product: C[C@@H]1O[C@H]2O[C@@]2(O)[C@@H]1Cl
barrier: 57.0 ± 0.6 kcal/mol
reaction energy: 16.8 ± 0.6 kcal/mol

reactant: C[C@@H]1O[C@@H](O)C(=O)[C@@H]1Cl
product: C=CC(Cl)C(=O)C(O)O
barrier: 68.9 ± 0.7 kcal/mol
reaction energy: 9.0 ± 0.7 kcal/mol

reactant: C[C@@H]1O[C@@H](O)C(=O)[C@@H]1Cl
product: CC(=O)C(Cl)/C(O)=C/O
barrier: 78.9 ± 2.1 kcal/mol
reaction energy: 3.1 ± 0.6 kcal/mol

reactant: C[C@@H]1O[C@@H](O)C(=O)[C@@H]1Cl
product: C[C@@H]1O[C@@H](O)C(O)=C1Cl
barrier: 79.3 ± 0.6 kcal/mol
reaction energy: 4.8 ± 0.6 kcal/mol

reactant: C[C@@H]1O[C@@H](O)C(=O)[C@@H]1Cl
product: C[C@@H]1OC(O)=C(O)[C@@H]1Cl
barrier: 88.1 ± 0.6 kcal/mol
reaction energy: 5.5 ± 0.6 kcal/mol